Isomers, calculated energies in kcal/mol (electronic energies, gas phase; best shapes found; from a machine-learned potential, ±0.6 kcal/mol)

| isomer | energy |
|---|---|
| C=C(C)/N=C(\Cl)ON | 0.0 |
| CC1=NC(Cl)(ON)C1 | 5.8 |
| C=C(C)NC1(Cl)NO1 | 11.0 |
| NOC(Cl)N=C1CC1 | 30.0 |
| C/C(CCl)=N\[C]ON | 35.1 |

| isomer | energy |
|---|---|
| OC1C=C[SiH2]CC1 | 0.0 |
| C=C1[SiH2]CCC1O | 4.0 |
| C#CC(O)CC[SiH3] | 40.8 |
| C=C1OC1CC[SiH3] | 42.7 |

| isomer | energy |
|---|---|
| BC(O)CN(C)C | 0.0 |
| [BH3-]C(O)C=[N+](C)C | 8.8 |
| [BH3-]C([OH2+])[C]N(C)C | 60.0 |

| isomer | energy |
|---|---|
| CC(=O)CN=C=[NH+]C(C)=O | 0.0 |
| CC(=O)[NH+]=C=N/C=C\CO | 16.0 |
| CC(=O)[NH+]=C=NCC1CO1 | 29.4 |

| isomer | energy |
|---|---|
| O=C1CC(c2ccncc2)C(=O)O1 | 0.0 |
| O=C=C(CC(=O)O)c1ccncc1 | 18.6 |
| O=C1C/C(=C2\C=CN=CC2)C(=O)O1 | 21.3 |
| O=C1CC2=C3C=CN=C[C@H]3O[C@H]2O1 | 48.3 |

| isomer | energy |
|---|---|
| C=CCO/N=C(/C)SC | 0.0 |
| C=CCC(C)(N=O)SC | 10.8 |
| C=CCONC(=C)SC | 16.1 |

| isomer | energy |
|---|---|
| N/C=N/C(=C=CO)SCCl | 0.0 |
| [NH3+]C/N=C(\C#C[O-])SCCl | 14.4 |
| NC/N=C(\C#CO)SCCl | 17.6 |
| N/C=N/C(=C/[C]O)SCCl | 22.4 |

| isomer | energy |
|---|---|
| CO/N=C\CC(N)(N)O | 0.0 |
| CONC(O)CC(=N)N | 3.7 |
| CONC1CC(N)(N)O1 | 15.2 |

| isomer | energy |
|---|---|
| C=CC1(F)CSCO1 | 0.0 |
| CC(F)C1=CSCO1 | 3.5 |
| F[C@H]1C[C@@]12CSCO2 | 18.4 |
| F[C@@]12CSCO[C@@H]1C2 | 20.2 |
| OCS/C=C1\CC1F | 37.4 |
| OCSCC1=CC1F | 42.7 |

| isomer | energy |
|---|---|
| CC(CBr)C(=O)O | 0.0 |
| COC(=O)CCBr | 10.8 |
| CO/C(O)=C\CBr | 37.3 |
| C=CC(O)(Br)OC | 38.4 |